Retro-[4+2] cycloaddition, calculated (gas phase, electronic energies; products apart; closed-shell steps only; machine-learned potential)

reaction energy in kJ/mol
FC1COOC=N1>>C=O.O=C/N=C/F  -142 ± 2
NSCN1SC=NCS1>>C=NC=S.NSCN=S  +174 ± 9
COC1=NCOC(=O)/C1=C/Br>>C=NC(=C=CBr)OC.O=C=O  +115 ± 3
COC12[BH2-][NH+]1C(P)C=NO2>>COC1=[NH+][BH2-]1.O=N/C=C\P  +178 ± 3
CC1=C(CN=O)C(C)NCC1>>C=C(C)/C(=C\C)CN=O.C=N  +160 ± 3
CO[C@@H]1C(=S)ON=C[C@@H]1C>>C/C=C/N=O.COC=C=S  +255 ± 3